Lowest calculated barriers found (electronic energies, gas phase; reactants and products apart)

**CCCOC#CN=O**
- [O-][N+]#CC1CCCO1: ΔE -207 ± 2 kJ/mol, Ea = 119 ± 2 kJ/mol
- CCCOC(=O)C#N: ΔE -456 ± 2 kJ/mol, Ea = 203 ± 3 kJ/mol  ([1,3] shift of a group)
- CCCC(=O)C#[N+][O-]: ΔE -231 ± 2 kJ/mol, Ea = 229 ± 9 kJ/mol  ([1,2] shift of a group)
- C=CC.O=NC#CO: ΔE +77 ± 2 kJ/mol, Ea = 241 ± 2 kJ/mol  (loss of propene)
- CCC1OC1=C=NO: ΔE -50 ± 2 kJ/mol, Ea = 257 ± 2 kJ/mol

---

**C1=CCSC=C1.S=CCCOCl**
- ClOCC[C@@H]1S[C@@H]2C=C[C@H]1SC2: ΔE -150 ± 4 kJ/mol, Ea = 58 ± 4 kJ/mol  ([4+2] cycloaddition)
- ClOC/C=C\SC1C=CCSC1: ΔE -76 ± 4 kJ/mol, Ea = 114 ± 4 kJ/mol  (addition)